Isomers, calculated energies in kcal/mol (electronic energies, gas phase; best shapes found; ±0.8 kcal/mol)

| isomer | energy |
|---|---|
| CC/C=C1\C=CCC1B(O)O | 0.0 |
| C=C/C=C1\CCCC1B(O)O | 2.0 |
| C=CCC1=CCCC1B(O)O | 7.6 |
| OB(O)C1CCC=C1C1CC1 | 13.1 |
| OB1O[C@@H]2CC[C@H]1[C@H]2C1CC1 | 13.8 |